[1,3] hydrogen shift, calculated reaction energy and barrier (electronic energies, gas phase; closed-shell steps only; ±0.7 kcal/mol)

reaction energy, barrier in kcal/mol
S=C(NCCl)NC1CC1>>[S-]/C(=N\C1CC1)[NH2+]CCl  29.8  49.6
FC(F)(F)ONC(=S)NC1CC1>>FC(F)(F)O/N=C(/[S-])[NH2+]C1CC1  25.2  80.4
NC(=O)NC(N)=S>>NC(=S)/N=C(\N)O  10.6  39.3
O=CNC(=S)NCF>>[O-]/C=N\C(=S)[NH2+]CF  34.8  59.7
O=C(O)CNC(=S)NC(F)F>>O=C(O)C/N=C(\[S-])[NH2+]C(F)F  33.6  50.1
CCNN(O)SC(=S)NC>>CCNN(O)S/C(S)=N\C  13.0  41.8